Isomers by computed energy, kcal/mol (electronic energies, gas phase; best shapes found; from a machine-learned potential, ±0.6 kcal/mol)

isomer,energy
C/C=C/CC(C#N)CO,0.0
C=CC(C#N)CCCO,4.0
C=C[C@@H]1C[C@H](CO)C1=N,19.4

isomer,energy
CC#CC(C)C(=N)Br,0.0
CC#C/C(C)=C(/N)Br,3.1
C=C=C1[C@@H](C)[C@]1(N)Br,25.1

isomer,energy
C[C@@H]1O[C@H](C)C[C@H](C)O1,0.0
C[C@@H]1O[C@H](C)C(C)(C)O1,1.4
CCOC(C)(C)C(C)=O,8.1
C=CC(C)(C)OC(C)O,17.7
C=COC(C)C(C)(C)O,18.7
C=COC(C)(C)C(C)O,22.6

isomer,energy
C#CCN=C=[S+]C(C)=O,0.0
CC(=O)[S+]=C=NC1C=C1,6.7
C#CCN=C=[S+]C(=C)O,19.0